Calculated relative energies of isomers, kcal/mol (gas phase, electronic energies; best shapes found; machine-learned potential, ±0.6 kcal/mol)

CC1=CC(Cl)CCO1  0.0
C/C=C1/OCCC1Cl  8.0
CC#CC(Cl)CCO  32.8
CC#CC(CO)CCl  33.4

C/C([O-])=C\C(=O)CP(C)C  0.0
C=C([O-])C(C(C)=O)P(C)C  16.9
C=C([O-])CC(=O)CP(C)C  17.8
[CH2-]P(C)CC(=O)CC(C)=O  35.5

C=NNC(=S)C#CS  0.0
C=[N+]1N=C([S-])/C1=C/S  4.4
C=N/N=C(/S)C#CS  6.8
C=[NH+]/N=C(/S)C#C[S-]  7.0

C/C=N/[Si](C)(C=O)CN  0.0
C/C=N/[Si@]1(C)CN[C@@H]1O  6.8
C/C=[NH+]/[Si-](C)CNC=O  11.0